Easiest reactions found, calculated (gas phase, no zero-point energy; products apart; closed-shell steps only; machine-learned potential)

**C=CCN(C=O)CC(C)(C)C**

| product | barrier (kJ/mol) | reaction energy (kJ/mol) |
|---|---|---|
| C=CCNCC(C)(C)C.[C-]#[O+] | 361 ± 3 | 73 ± 3 |
| C=CCN=C=O.CC(C)(C)C | 385 ± 3 | 39 ± 3 |
| CC1(C)CC2COCN(C2)C1 | 460 ± 9 | 10 ± 3 |

**Cc1ccc(CN(C=O)CBr)cc1**

| product | barrier (kJ/mol) | reaction energy (kJ/mol) |
|---|---|---|
| C=C1C=CC(C)=CC1O/C=N\CBr | 291 ± 4 | 217 ± 4 |
| C=O.Cc1ccc(/C=N\CBr)cc1 | 387 ± 4 | 182 ± 4 |
| CC1=C[C@@H]2C(=CC1)CN(C=O)[C@@H]2Br | 422 ± 4 | 68 ± 4 |

**CC(C)(C)CN(C=O)CCC#N**

| product | barrier (kJ/mol) | reaction energy (kJ/mol) |
|---|---|---|
| CC(C)(C)CO/C=N/CCC#N | 293 ± 4 | 61 ± 4 |
| C=CC#N.CC(C)(C)CNC=O | 317 ± 4 | 83 ± 4 |
| CC(C)(C)C.N#CCCN=C=O | 365 ± 4 | 42 ± 4 |
| C#N.C=CN(C=O)CC(C)(C)C | 442 ± 4 | 112 ± 4 |

**O=CN(CCCl)CCc1ccccc1**

| product | barrier (kJ/mol) | reaction energy (kJ/mol) |
|---|---|---|
| C=CCl.O/C=N/CCc1ccccc1 | 269 ± 4 | 134 ± 4 |

**Nc1ccc(CN(C=O)C[SiH3])cc1**

| product | barrier (kJ/mol) | reaction energy (kJ/mol) |
|---|---|---|
| N=C1C=CC(CN(C=O)C[SiH3])=CC1 | 348 ± 4 | 117 ± 4 |

**C=C(C)CN(C=O)CCO**

| product | barrier (kJ/mol) | reaction energy (kJ/mol) |
|---|---|---|
| C=C(C)CN1CCOC1O | 193 ± 3 | 57 ± 3 |
| C=C(C)CNCCOC=O | 245 ± 3 | 30 ± 3 |
| CC1COCCN(C=O)C1 | 275 ± 3 | -23 ± 3 |
| C=CN(C=O)CC(=C)C.O | 278 ± 3 | 43 ± 3 |
| C=C(C)C.O=C=NCCO | 306 ± 3 | 46 ± 3 |
| C=C(C)CN(C)C=O.C=O | 413 ± 3 | 92 ± 3 |